Computed reactions and their energies (gas phase, electronic energies; products apart; ±0.02 eV)

{
 "reactant": "C=C1SCCOC1C",
 "reactions_ev": [
  {
   "product": "C/C=C(/C)SCC=O",
   "reaction_energy": 0.0
  },
  {
   "product": "C/C=C(\\C)SCC=O",
   "reaction_energy": 0.13
  },
  {
   "product": "C=CC(=C)SCCO",
   "reaction_energy": 0.54
  },
  {
   "product": "CC1OCCCC1=S",
   "reaction_energy": -0.17,
   "type": "[1,3] shift of a group"
  },
  {
   "product": "C=CSC(=C)C(C)O",
   "reaction_energy": 0.58
  },
  {
   "product": "C=C=C(C)OCCS",
   "reaction_energy": 1.29
  }
 ]
}

{
 "reactant": "NC1C=NC(=O)OC1",
 "reactions_ev": [
  {
   "product": "O=C1N=CC(CO)N1",
   "reaction_energy": -0.44
  },
  {
   "product": "NC(C=O)CN=C=O",
   "reaction_energy": -0.13
  },
  {
   "product": "N/C(=C/N=C=O)CO",
   "reaction_energy": 0.07
  },
  {
   "product": "NC(C=O)/C=N\\C=O",
   "reaction_energy": 0.63
  },
  {
   "product": "OC1=N[C@H]2N[C@H]2CO1",
   "reaction_energy": 0.69
  },
  {
   "product": "[C-]#[N+]C(=O)OCC=N.[H][H]",
   "reaction_energy": 2.26,
   "type": "loss of hydrogen"
  }
 ]
}

{
 "reactant": "O/C=C(/C#CF)C1CO1",
 "reactions_ev": [
  {
   "product": "O=C/C(C#CF)=C\\CO",
   "reaction_energy": -0.62
  },
  {
   "product": "O=C/C=C(/C#CF)CO",
   "reaction_energy": -0.68
  }
 ]
}